Computed reactions, easiest found (electronic energies, gas phase; reactants and products apart; machine-learned potential, ±3 kJ/mol)

Start: CCB(C)[C@@]1(F)CO[C@]1(O)F

| product | barrier (kJ/mol) | reaction energy (kJ/mol) |
|---|---|---|
| CCB(C)C1(F)COC1=O.F | 150 | 0 |
| C=C(F)B(C)CC.O=C(O)F | 204 | -43 |
| C=O.CCB(C)/C(F)=C(\O)F | 253 | +95 |
| CCB(C)C1=COC1(O)F.F | 308 | +49 |
| CCB(C)C(F)COC(=O)F | 311 | -83 |


Start: CN(CN)CS.O=C=C1NCS1

| product | barrier (kJ/mol) | reaction energy (kJ/mol) |
|---|---|---|
| CN(CN)CSC1(C=O)NCS1 | 69 | -157 |